Calculated reactions, lowest barriers found (gas phase, no zero-point energy; products apart; closed-shell steps only; from a machine-learned potential)

reaction, barrier, reaction energy (kcal/mol)
CCCCC(=S)CC >> CCC/C=C(/S)CC  58.6 ± 0.6  4.0 ± 0.6
CCCCC(=S)CC >> CC[C-]1CCC(C)[SH+]1  61.5 ± 2.1  48.8 ± 0.6
CCCCC(=S)CC >> C/C=C(\S)CCCC  63.4 ± 0.6  3.0 ± 0.6
CCCCC(=S)CC >> C=C.CCCCC=S  71.2 ± 2.1  31.0 ± 0.6
CCCCC(=S)CC >> C=C.CCC(=S)CC  95.8 ± 2.1  26.4 ± 0.6
CN[C@H]1C[C@@H](O)C[C@@H]1C >> CN[C@H]1CC=C[C@@H]1C.O  70.5 ± 0.6  15.1 ± 0.6
CN[C@H]1C[C@@H](O)C[C@@H]1C >> CC1=CCC(O)C1.CN  76.4 ± 0.7  18.2 ± 0.6
CN[C@H]1C[C@@H](O)C[C@@H]1C >> CNC(CC=O)C(C)C  87.8 ± 0.6  10.2 ± 0.6
CN[C@H]1C[C@@H](O)C[C@@H]1C >> CN[C@@H](C)[C@@H](C)CC=O  88.8 ± 0.6  8.7 ± 0.6
CN[C@H]1C[C@@H](O)C[C@@H]1C >> C.CN[C@@H]1C=C[C@H](O)C1  94.9 ± 2.1  23.4 ± 0.6
C/N=C1\CO[C@H](C)S[C@H]1SC >> C=S.CNC1=CSC(C)OC1  43.8 ± 0.8  27.0 ± 0.8
C/N=C1\CO[C@H](C)S[C@H]1SC >> C=NC(=C)[C@H](SC)S[C@@H](C)O  75.2 ± 0.8  11.0 ± 0.8
CN[C@H](C)[C@](N)(OC)OCS >> C=S.CN[C@H](C)[C@@](N)(O)OC  42.7 ± 0.8  16.4 ± 0.8
CC#C[C@H](C(=O)Br)[C@H]1CN1 >> Br.CC#CC(=C=O)C1CN1  40.8 ± 0.7  26.1 ± 0.7
CC#C[C@H](C(=O)Br)[C@H]1CN1 >> C1=NC1.CC#C/C=C(\O)Br  55.5 ± 0.7  47.1 ± 0.7
CC#C[C@H](C(=O)Br)[C@H]1CN1 >> CC#CC(/C=N/C)C(=O)Br  67.4 ± 0.7  -10.6 ± 0.7
CC#C[C@H](C(=O)Br)[C@H]1CN1 >> CC1=C=C([C@H]2CN2)[C@@H](Br)O1  71.5 ± 0.7  35.2 ± 0.7
CC#C[C@H](C(=O)Br)[C@H]1CN1 >> CC1=C[C@H](C(=O)Br)[C@H]2CN12  78.4 ± 2.1  -30.1 ± 0.7
CC#C[C@H](C(=O)Br)[C@H]1CN1 >> C1=CN1.CC=C=CC(=O)Br  79.4 ± 0.7  63.8 ± 0.7
COCC(C)C#CC(C)(N)N >> C#CC(C)COC.CC(=N)N  54.5 ± 0.8  9.3 ± 0.8
CC1=C(C(C)(C)O)CC(C)O1 >> CC(C)=O.CC1=CCC(C)O1  65.5 ± 0.5  10.2 ± 0.4
CC1=C(C(C)(C)O)CC(C)O1 >> C=CCC(C(C)=O)C(C)(C)O  71.9 ± 0.4  4.0 ± 0.4
CC1=C(C(C)(C)O)CC(C)O1 >> C.C=C1OC(C)C/C1=C(/C)O  77.8 ± 0.5  17.1 ± 0.4
CC1=C(C(C)(C)O)CC(C)O1 >> C.CC(=O)C1=C(C)OC(C)C1  82.7 ± 0.5  1.7 ± 0.4
CCC1(O)C=C1C >> C=C(C)C(=O)CC  34.5 ± 0.3  -41.8 ± 0.3
CCC1(O)C=C1C >> C/C=C/C(=O)CC  35.3 ± 0.3  -41.6 ± 0.3
CCC1(O)C=C1C >> C=C1C=C1CC.O  60.4 ± 0.3  20.6 ± 0.3
CCC1(O)C=C1C >> CC.CC1=CC1=O  85.6 ± 0.3  7.9 ± 0.3